Calculated reactions, lowest barriers found (gas phase, electronic energies; relative to the pair in contact; ±0.6 kcal/mol)

Reactions of F.FC(F)(F)C1=[C-]C1
* FC/C=[C-]/C(F)(F)F, reaction energy -8.2 kcal/mol, barrier 28.6 kcal/mol
* [CH-]=C(CF)C(F)(F)F, reaction energy -1.4 kcal/mol, barrier 44.9 kcal/mol